Isomers by computed energy, kJ/mol (gas phase, electronic energies; best shapes found; machine-learned potential, ±3 kJ/mol)

CO/N=C/C(N)S < CON[C@@H]1S[C@H]1N < CON/C=C(/N)S < CO/N=C/C([NH3+])[S-] < CON[C@@H]1N[C@H]1S
0, 35, 40, 77, 105

---

CCC(=O)C(=O)CC#N < [C-]#[N+]/C=C(\O)C(=O)CC < [C-]#[N+]CC(=O)C(=O)CC < CCC(=O)C(=O)C1C=N1 < C/C=C(\O)C(=O)C1C=N1 < CCC(=O)/C(O)=C1C=N/1 < CCC(=C=O)OC1C=N1
0, 95, 98, 167, 174, 223, 301